Calculated relative energies of isomers, eV (electronic energies, gas phase; best shapes found; ±0.017 eV)

isomer,energy
CC(C)C1(C=O)CCCC1,0.00
CC(C)C1=CCCCC1O,0.11
C[C@@H]1C[C@]12CCCC[C@H]2O,0.41
CC(C)[C@@]12CCCC[C@@H]1O2,0.45
CCC/C=C(\C=O)C(C)C,0.51
CC(C)/C=C/CCCC=O,0.67
CC/C=C\C(=C\O)C(C)C,0.94